Computed activation energies (gas phase, no zero-point energy; relative to separate molecules; from a machine-learned potential, ±0.6 kcal/mol)

C=C(C)O/C(C)=N/CO
→ C=C=C.CC(=O)NCO: barrier 52.1 kcal/mol
→ C=NC(=C)OC(=C)C.O: barrier 56.8 kcal/mol  (loss of water)
→ C#CC.C/C(O)=N\CO: barrier 80.8 kcal/mol

C=C[C@H](Br)[C@H](N)C(C)C
→ Br.C=C/C=C(\N)C(C)C: barrier 47.6 kcal/mol  (loss of hydrogen bromide)
→ C/C=C/Br.CC(C)C=N: barrier 54.4 kcal/mol
→ C=C[C-](Br)C([NH3+])C(C)C: barrier 67.9 kcal/mol  ([1,3] hydrogen shift)
→ C=CC(Br)C=C(C)C.N: barrier 78.9 kcal/mol  (loss of ammonia)

O=C(Cl)C1CO1.O=CCC(O)O
→ OC(O)CC(O)O/C(Cl)=C1\CO1: barrier 46.9 kcal/mol  (addition)